Computed reactions and their energies (electronic energies, gas phase; reactants and products apart; closed-shell steps only; machine-learned potential)

C=CC(=C=C(C)F)CC
  C=C.C=CC#CC(C)F   reaction energy +122 ± 3 kJ/mol
  C=C=C=C(C=C)CC.F   reaction energy +79 ± 3 kJ/mol
  C=C/C(=C\C(=C)F)CC   reaction energy -56 ± 3 kJ/mol
  C=C=C(C#CC)CC.F   reaction energy +98 ± 3 kJ/mol
  CC#C/C(=C\CF)CC   reaction energy -6 ± 3 kJ/mol
  C#C.CCC#CC(C)F   reaction energy +176 ± 3 kJ/mol
  CC/C=C(\C#CF)CC   reaction energy +76 ± 3 kJ/mol

C=C(/C=C\OC)C(C)(O)O
  C=C(/C=C\OC)C(C)=O.O   reaction energy +33 ± 2 kJ/mol
  CC/C(=C\C=O)C(C)(O)O   reaction energy -78 ± 2 kJ/mol

C=C1NC1(C)C.FC#CC1NS1
  CC1(C)N=C1C/C(F)=C/C1NS1   reaction energy -268 ± 4 kJ/mol
  CC1(C)N=C1C/C(=C/F)C1NS1   reaction energy -266 ± 4 kJ/mol

CC[C@](C)(OC)[C@@H](CO)CCl
  C=C(CO)C(C)(CC)OC.Cl   reaction energy +70 ± 3 kJ/mol
  C=C(CC)C(CO)CCl.CO   reaction energy +65 ± 3 kJ/mol
  C=C(CCl)C(C)(CC)OC.O   reaction energy +39 ± 3 kJ/mol
  C=O.CCC(C)(CCCl)OC   reaction energy +68 ± 3 kJ/mol
  C.CC(=O)[C@@H](C)[C@@H](CO)CCl   reaction energy -33 ± 3 kJ/mol